Loss of chloride, calculated (electronic energies, gas phase; products in contact; closed-shell steps only; ±0.6 kcal/mol)

reaction energy, barrier in kcal/mol
CCC(Cl)(NN)OC → CC/C(=N\N)[OH+]C.[Cl-]: 50.5, 66.4
CC/C(N)=C(/Cl)NP → CC/C(N)=C\[NH+]=P.[Cl-]: 14.4, 50.9
CCC(Cl)(NN)OC → CCC(=O)[NH+](C)N.[Cl-]: 5.6, 63.0
N=C(N)/C(C=O)=C\CCl → [Cl-].[NH2+]=C1NCC=C1C=O: 8.8, 27.4
C=C1SC(Cl)CN1N → Cc1scc[n+]1N.[Cl-]: -6.2, 81.1
N=C(N)CCCl → C=CC(N)=[NH2+].[Cl-]: 8.5, 58.4